Easiest reactions found, calculated (gas phase, electronic energies; products apart; closed-shell steps only; ±0.3 kcal/mol)

product, reaction energy, barrier (kcal/mol)

# C=COC(=O)CCC
CCCC(=O)CC=O	1.5	56.6  ([1,3] shift of a group)
C#C.CCCC(=O)O	29.2	60.9  (loss of acetylene)
CC=O.CCC=C=O	28.2	66.8  (loss of acetaldehyde)
C=C.C=COC(=C)O	51.7	71.5  (loss of ethylene)
C=C=O.CCCC=O	27.2	73.6  (loss of ketene)
C=CO/C(O)=C\CC	27.7	75.1  ([1,3] hydrogen shift)
C=CO/C(O)=C/CC	27.0	81.1  ([1,3] hydrogen shift)

# C=COC(=O)CC
CCC(=O)CC=O	1.4	56.7  ([1,3] shift of a group)
C#C.CCC(=O)O	29.2	61.3  (loss of acetylene)
CC=C=O.CC=O	28.6	66.2  (loss of acetaldehyde)
C=C=O.CCC=O	27.1	74.0  (loss of ketene)
C=CO.CC=C=O	37.8	74.2